Lowest calculated barriers found (gas phase, no zero-point energy; closed-shell steps only)

Reactant: CC[C@@]1(P)[C@H](C)CC[C@@H]1C
Product: CCCCC(C)C(=P)CC
Reaction energy: 14 ± 1 kcal/mol
Barrier: 80 ± 1 kcal/mol


Reactant: CC[C@@]1(S)N[C@@H](C)CO1
Product: CC[C@@]1([S-])[NH2+][C@@H](C)CO1
Reaction energy: 18 ± 1 kcal/mol
Barrier: 30 ± 1 kcal/mol

Reactant: CC[C@@]1(S)N[C@@H](C)CO1
Product: CCC(=S)NC(C)CO
Reaction energy: -6 ± 1 kcal/mol
Barrier: 34 ± 1 kcal/mol

Reactant: CC[C@@]1(S)N[C@@H](C)CO1
Product: CC/C(S)=N/C(C)CO
Reaction energy: 3 ± 1 kcal/mol
Barrier: 57 ± 1 kcal/mol


Reactant: CC(C)(C)/[O+]=C\C=C/B(O)O
Product: CC(C)C/[O+]=C\C=C/B(O)O
Reaction energy: 5 ± 1 kcal/mol
Barrier: 36 ± 1 kcal/mol

Reactant: CC(C)(C)/[O+]=C\C=C/B(O)O
Product: C[O+]1C(/C=C\B(O)O)C1(C)C
Reaction energy: 21 ± 1 kcal/mol
Barrier: 110 ± 2 kcal/mol